Computed reactions, easiest found (gas phase, no zero-point energy; reactants and products apart; closed-shell steps only; machine-learned potential)

**CSCC(C)P(C)(C)=O**

| product | barrier (eV) | reaction energy (eV) |
|---|---|---|
| CC1CSCP1(C)(C)O | 2.38 ± 0.03 | 1.48 ± 0.03 |
| C=P(C)(O)C(C)CSC | 2.49 ± 0.03 | 1.59 ± 0.03 |
| CSCC(C)=P(C)(C)O | 2.62 ± 0.03 | 1.61 ± 0.03 |
| CSCC1CP1(C)(C)O | 2.79 ± 0.03 | 2.65 ± 0.03 |
| CC=P(C)(C)OCSC | 4.00 ± 0.03 | 2.07 ± 0.03 |
| COP(C)(C)=CCSC | 4.10 ± 0.03 | 2.11 ± 0.03 |
| C.CSC/C(C)=[P+](\C)[O-] | 4.23 ± 0.03 | 1.77 ± 0.03 |

**Brc1cnco1**

| product | barrier (eV) | reaction energy (eV) |
|---|---|---|
| Brc1c[nH+][c-]o1 | 3.24 ± 0.02 | 1.30 ± 0.02 |
| BrC1C#[N+][CH-]O1 | 3.51 ± 0.02 | 2.88 ± 0.02 |
| O=CN=C=CBr | 3.74 ± 0.02 | 1.20 ± 0.02 |
| O=CN1C=C1Br | 3.77 ± 0.02 | 3.17 ± 0.02 |
| Brc1[c-][nH+]co1 | 3.99 ± 0.02 | 2.09 ± 0.02 |

**C[C@@]1(F)O[C@@](C)(F)S1**

| product | barrier (eV) | reaction energy (eV) |
|---|---|---|
| CC(=O)F.CC(F)=S | 1.73 ± 0.02 | 0.00 ± 0.03 |
| C=C1OC(C)(F)S1.F | 2.36 ± 0.02 | 0.91 ± 0.02 |

**CN1OCCC12CO2**

| product | barrier (eV) | reaction energy (eV) |
|---|---|---|
| CN1OCCC1C=O | 1.47 ± 0.02 | -0.78 ± 0.02 |
| CN1OCC=C1CO | 1.77 ± 0.02 | -0.36 ± 0.02 |
| C=NC1(CCO)CO1 | 2.38 ± 0.09 | -1.09 ± 0.02 |
| C=CC1(N(C)O)CO1 | 3.69 ± 0.02 | 0.45 ± 0.02 |

**C[C@@H]1O[C@H]1OC(=O)F**

| product | barrier (eV) | reaction energy (eV) |
|---|---|---|
| CC(C=O)OC(=O)F | 1.48 ± 0.03 | -0.75 ± 0.02 |
| C=CC(O)OC(=O)F | 2.61 ± 0.02 | -0.51 ± 0.02 |
| CC(=O)COC(=O)F | 2.81 ± 0.09 | -0.94 ± 0.02 |
| CCC(=O)OC(=O)F | 2.86 ± 0.09 | -1.30 ± 0.02 |

**C#C[C@@H]1[C@@H](O)[C@]1(C)N**

| product | barrier (eV) | reaction energy (eV) |
|---|---|---|
| C=C=CC(O)C(C)=N | 1.35 ± 0.03 | -0.75 ± 0.02 |
| C=C=CC(O)C(=C)N | 2.02 ± 0.03 | -0.51 ± 0.02 |
| C=C=CC(C)(N)C=O | 2.37 ± 0.03 | -0.77 ± 0.02 |
| C[C@@]1(N)C=C=C[C@@H]1O | 2.55 ± 0.02 | 0.95 ± 0.02 |
| C=C=C/C(O)=C(/C)N | 3.44 ± 0.02 | -0.69 ± 0.02 |
| C#CC(CO)C(C)=N | 3.84 ± 0.02 | -0.60 ± 0.02 |

**NC1=C(N)OC(O)CO1**

| product | barrier (eV) | reaction energy (eV) |
|---|---|---|
| NC(=O)C(N)OCC=O | 1.33 ± 0.03 | -0.63 ± 0.03 |
| C=CO.NC(=O)C(N)=O | 1.90 ± 0.03 | -1.04 ± 0.03 |
| N/C(O)=C(\N)OCC=O | 2.09 ± 0.03 | 0.38 ± 0.03 |
| N=C1OCC(O)OC1=N.[H][H] | 3.07 ± 0.03 | 0.94 ± 0.03 |
| N=C=C(N)OCC(O)O | 3.08 ± 0.03 | 1.37 ± 0.03 |
| N=C=C(N)OC(O)CO | 3.09 ± 0.03 | 1.37 ± 0.03 |

**C=C(CBr)N(C)OCC**

| product | barrier (eV) | reaction energy (eV) |
|---|---|---|
| C/N=C(\C)CBr.CC=O | 1.53 ± 0.03 | -1.29 ± 0.03 |
| C=NC(=C)CBr.CCO | 2.49 ± 0.03 | -0.69 ± 0.03 |

**C=C(O)[C@@H](SC)[C@H](CC)OC**

| product | barrier (eV) | reaction energy (eV) |
|---|---|---|
| C=S.CCC(/C=C(/C)O)OC | 1.74 ± 0.03 | 1.27 ± 0.03 |
| C=S.CCC(/C=C(\C)O)OC | 2.10 ± 0.03 | 1.17 ± 0.03 |
| CC[C@H](OC)[C@H](SC)C(C)=O | 2.67 ± 0.03 | -0.37 ± 0.03 |
| C=C=O.CCC(CSC)OC | 4.46 ± 0.03 | 0.88 ± 0.03 |

**NC(=O)c1cnco1**

| product | barrier (eV) | reaction energy (eV) |
|---|---|---|
| N=C(O)c1cnco1 | 2.03 ± 0.02 | 0.50 ± 0.02 |
| [C-]#[N+]/C=C(\O)C(N)=O | 3.14 ± 0.03 | 1.19 ± 0.03 |
| N=C=O.c1cocn1 | 3.35 ± 0.03 | 0.80 ± 0.02 |
| O=C1NC12CN=CO2 | 3.42 ± 0.03 | 2.13 ± 0.02 |
| NC(=O)C1C#[N+][CH-]O1 | 3.49 ± 0.02 | 2.94 ± 0.02 |
| NC(=O)C=C=NC=O | 3.72 ± 0.03 | 1.12 ± 0.02 |

**CC[C@@H]1S[C@@H]1C.C[C@]1(F)C[C@@H]1Cl**

| product | barrier (eV) | reaction energy (eV) |
|---|---|---|
| CC[C@]1(C[C@H](Cl)[C@@H](C)F)S[C@@H]1C | 3.05 ± 0.10 | -1.54 ± 0.04 |
| CC[C@@H]1C[C@](C)(F)[C@@H](Cl)S[C@@H]1C | 3.69 ± 0.09 | -2.15 ± 0.04 |

**CN1N[C@@H](F)O[C@@]12CN2**

| product | barrier (eV) | reaction energy (eV) |
|---|---|---|
| CN1N=COC12CN2.F | 1.76 ± 0.03 | 0.28 ± 0.03 |
| CN(NC(O)F)C1=NC1 | 2.38 ± 0.03 | 0.47 ± 0.03 |
| CN(/N=C/F)C1(O)CN1 | 2.70 ± 0.03 | 0.39 ± 0.03 |
| CNNC(F)OC1=NC1 | 3.49 ± 0.03 | 1.00 ± 0.03 |
| C=N[C@@]1(O[C@@H](N)F)CN1 | 3.64 ± 0.03 | -0.57 ± 0.03 |